Easiest reactions found, calculated (gas phase, no zero-point energy; products apart, ions in contact; closed-shell steps only; from a machine-learned potential)

reaction, barrier, reaction energy (kJ/mol)
C1=CCN(c2ccncc2)C=C1>>C=C/C=C\C=N\c1ccncc1,146 ± 4,56 ± 4
C1=CCN(c2ccncc2)C=C1>>C1=CC(c2ccncc2)CN=C1,261 ± 4,-2 ± 4
C1=CCN(C2CO2)C=C1>>C1=CCC=[N+](C2CO2)[CH-]1,205 ± 3,95 ± 3
C1=CCN(C2CO2)C=C1>>CC(=O)N1C=CC=CC1,251 ± 9,-185 ± 3
C1=CCN(C2CO2)C=C1>>C1=C[C@H]([C@@H]2CO2)CN=C1,252 ± 3,-16 ± 3
C1=CCN(C2CO2)C=C1>>O=CCC1C=CCN=C1,258 ± 3,-106 ± 3
C1=CCN(C2CO2)C=C1>>C1=C[C@H]([C@H]2CO2)CN=C1,259 ± 3,-16 ± 3
BrN1C=CC=CC1>>BrC1C=CC=NC1,54 ± 2,-100 ± 2
BrN1C=CC=CC1>>C=C/C=C\C=N\Br,108 ± 2,23 ± 2
BrN1C=CC=CC1>>C1=CC2C[N+]2=C1.[Br-],163 ± 9,146 ± 9
BrN1C=CC=CC1>>Br[N+]1=CCC=C[CH-]1,220 ± 2,101 ± 2
C1=CCN(C2CC2)C=C1>>C1=CCC=[N+](C2CC2)[CH-]1,208 ± 3,93 ± 3
C1=CCN(C2CC2)C=C1>>C=C/C=C\C=N\C1CC1,274 ± 9,40 ± 3
C1=CCN(C2CC2)C=C1>>C1=CC(C2CC2)CN=C1,276 ± 3,-19 ± 3
C1=CCN(C2CC2)C=C1>>C1=C[C@H]2CN(C1)[C@@H]1C[C@H]21,341 ± 9,-9 ± 3
COC(=O)N1C=CC=CC1>>C=C/C=C\C=N\C(=O)OC,163 ± 3,79 ± 3
COC(=O)N1C=CC=CC1>>COC(=O)N1C=C[C@H]2C[C@H]21,240 ± 3,55 ± 3
COC(=O)N1C=CC=CC1>>O=C1OCC2C=CCCN12,310 ± 3,-55 ± 3
COC(=O)N1C=CC=CC1>>COC1(O)C2C=CN1C=C2,319 ± 3,230 ± 3
ClCN1C=CC=CC1>>C=C/C=C\C=N\CCl,156 ± 2,61 ± 2
ClCN1C=CC=CC1>>ClC[N+]1=CCC=C[CH-]1,223 ± 2,112 ± 2
ClCN1C=CC=CC1>>ClCC1C=CC=NC1,267 ± 2,-9 ± 2
ClCN1C=CC=CC1>>ClCN1[C@H]2C=CC[C@H]21,301 ± 2,72 ± 2
ClCN1C=CC=CC1>>Cl/C=[N+]1/[CH-]C=CCC1,306 ± 9,134 ± 2
ClCN1C=CC=CC1>>C=CC/C=C\N=C\Cl,330 ± 2,75 ± 2
CC(=O)N1C=CC=CC1>>C=C/C=C\C=N\C(C)=O,174 ± 3,84 ± 3
CC(=O)N1C=CC=CC1>>CC(=O)N1C=C[C@H]2C[C@H]21,241 ± 3,55 ± 3
CC(=O)N1C=CC=CC1>>CC1(O)C2C=CN1C=C2,286 ± 3,183 ± 3
CC(=O)N1C=CC=CC1>>CC(=O)N1[C@H]2C=CC[C@H]21,301 ± 3,85 ± 3
CC(=O)N1C=CC=CC1>>C[C@]12O[C@@H]3C=C[C@H]1CN32,315 ± 3,232 ± 3
CC(=O)N1C=CC=CC1>>C1=CCNC=C1.C=C=O,332 ± 3,173 ± 3
C1=CCN(Oc2ccccc2)C=C1>>C1=CC(Oc2ccccc2)C=NC1,76 ± 9,-128 ± 4
C1=CCN(Oc2ccccc2)C=C1>>Oc1ccccc1.c1ccncc1,86 ± 9,-215 ± 4
C1=CCNC=C1>>C1=CCCN=C1,197 ± 2,-5 ± 2
C1=CCNC=C1>>C1=CCC=[NH+][CH-]1,202 ± 2,89 ± 2
C1=CCNC=C1>>C=C/C=C\C=N,205 ± 2,45 ± 2
C1=CCNC=C1>>C1=CC2CN2C1,281 ± 2,82 ± 2
OB(O)N1C=CC=CC1>>C=C/C=C\C=N\B(O)O,171 ± 3,75 ± 3
OB(O)N1C=CC=CC1>>OB(O)C1C=CC=NC1,210 ± 3,77 ± 3
OB(O)N1C=CC=CC1>>OB(O)[N+]1=CCC=C[CH-]1,226 ± 3,122 ± 3
OB(O)N1C=CC=CC1>>[O-]B(O)[N+]1=CCC=CC1,249 ± 3,83 ± 3
OB(O)N1C=CC=CC1>>[O-]B(O)[N+]12CC=CC1C2,279 ± 3,163 ± 3
C1=CCN(c2ccccc2)C=C1>>C1=CC2CN(C1)c1ccccc12,352 ± 4,-6 ± 4
FC(F)(F)ON1C=CC=CC1>>FC(F)(F)OC1C=CC=NC1,94 ± 3,-144 ± 3
FC(F)(F)ON1C=CC=CC1>>OC(F)(F)F.c1ccncc1,110 ± 3,-224 ± 3
FC(F)(F)ON1C=CC=CC1>>C=C/C=C\C=N\OC(F)(F)F,113 ± 3,14 ± 3
FC(F)(F)ON1C=CC=CC1>>FC(F)(F)O[C@H]1C=C[C@H]2CN21,182 ± 3,-66 ± 3